Loss of hydrogen bromide, calculated reaction energy (gas phase, no zero-point energy; products apart; closed-shell steps only; from a machine-learned potential, ±0.6 kcal/mol)

(reaction energy; kcal/mol)
C/C(=C(/N)Br)C(C)O | Br.CC(=C=N)C(C)O | 23.9
N[C@]1(F)C=N[C@](F)(Br)C1 | Br.NC1(F)C=NC(F)=C1 | 25.0
C=C(CS)C(C)(O)Br | Br.C=C(CS)C(C)=O | 8.8
CCOC(Br)C#CCNN | Br.CCOC=C=C=CNN | 18.8
N#C[C@]1(S)CS[C@@H](Br)C1 | Br.N#CC1(S)C=CSC1 | 16.5
C#CC(C)(Br)CON | Br.C#CC(=C)CON | 18.9
C=C1NC(=O)[C@H](F)[C@H](C)[C@H]1Br | Br.C=C1C=C(C)C(F)C(=O)N1 | 13.8
C[C@H](O)OCC[C@](C)(F)Br | Br.C=C(F)CCOC(C)O | 22.4
N=C(O)CBr | Br.OC1=NC1 | 51.0
C=C=CC(=S)Br | Br.C=C=C=C=S | 25.8